Isomers by computed energy, kcal/mol (gas phase, no zero-point energy; best shapes found)

| isomer | energy |
|---|---|
| N=C(N=O)SSS | 0.0 |
| O=NC(=S)NSS | 4.3 ± 0.5 |
| ON1C(=S)NS1=S | 10.0 ± 0.5 |
| O=N/C(S)=N\SS | 12.6 ± 2.1 |
| SSNC1=NOS1 | 13.2 ± 0.6 |
| ON1S/C1=N\SS | 23.6 ± 0.5 |

---

| isomer | energy |
|---|---|
| C#C/C=C(/F)OC(=O)CC | 0.0 |
| C#C/C=C(/F)O/C(O)=C\C | 24.1 ± 0.7 |
| C#CC[C@@]1(F)O[C@@]1(O)C=C | 25.7 ± 0.7 |